Lowest calculated barriers found (electronic energies, gas phase; reactants and products apart; closed-shell steps only)

{
 "reactant": "C/C=C(/CC)PN",
 "reactions_kcal_mol": [
  {
   "product": "CC[C@H]1[C@H](C)P1N",
   "reaction_energy": -3,
   "barrier": 49,
   "error": 2
  },
  {
   "product": "C=C/C(CC)=P/N.[H][H]",
   "reaction_energy": 30,
   "barrier": 50,
   "error": 1,
   "type": "loss of hydrogen"
  },
  {
   "product": "CCC1(CC)NP1",
   "reaction_energy": 9,
   "barrier": 73,
   "error": 1
  },
  {
   "product": "CCC(CC)=PN",
   "reaction_energy": -5,
   "barrier": 75,
   "error": 1,
   "type": "[1,3] hydrogen shift"
  },
  {
   "product": "C/C=C/CC.N=P",
   "reaction_energy": 32,
   "barrier": 80,
   "error": 2
  },
  {
   "product": "CC.CC=C=PN",
   "reaction_energy": 27,
   "barrier": 97,
   "error": 2,
   "type": "loss of ethane"
  }
 ]
}

{
 "reactant": "C=C(C)C(P)=C=N/N=C/C",
 "reactions_kcal_mol": [
  {
   "product": "C=C(C)C(=P)/C=N/N=C/C",
   "reaction_energy": -12,
   "barrier": 42,
   "error": 1,
   "type": "[1,3] hydrogen shift"
  },
  {
   "product": "C=C(C)C1=C=NNC(C)P1",
   "reaction_energy": 5,
   "barrier": 90,
   "error": 1
  }
 ]
}

{
 "reactant": "O=CN1SC1F",
 "reactions_kcal_mol": [
  {
   "product": "FC1N=COS1",
   "reaction_energy": -13,
   "barrier": 37,
   "error": 2,
   "type": "[1,3] shift of a group"
  },
  {
   "product": "O=CS/N=C/F",
   "reaction_energy": -13,
   "barrier": 42,
   "error": 1
  },
  {
   "product": "FC1OC=NS1",
   "reaction_energy": -22,
   "barrier": 45,
   "error": 1,
   "type": "[1,3] shift of a group"
  },
  {
   "product": "O=C/N=C(/F)S",
   "reaction_energy": -25,
   "barrier": 47,
   "error": 2
  },
  {
   "product": "O=C=NC(F)S",
   "reaction_energy": -31,
   "barrier": 49,
   "error": 2
  },
  {
   "product": "C1=NS1.O=CF",
   "reaction_energy": 19,
   "barrier": 57,
   "error": 1
  }
 ]
}

{
 "reactant": "CCC1(C(C)=O)CN1N",
 "reactions_kcal_mol": [
  {
   "product": "CC/C(CN=[NH2+])=C(/C)[O-]",
   "reaction_energy": 33,
   "barrier": 37,
   "error": 2,
   "type": "ring opening"
  },
  {
   "product": "CC(N)=O.CCC1=NC1",
   "reaction_energy": -11,
   "barrier": 63,
   "error": 1
  },
  {
   "product": "C=C(O)C1(CC)CN1N",
   "reaction_energy": 12,
   "barrier": 69,
   "error": 1,
   "type": "[1,3] hydrogen shift"
  }
 ]
}

{
 "reactant": "CC1O/C1=N\\C(=O)N=O",
 "reactions_kcal_mol": [
  {
   "product": "C[C@H]1O[C@]1(N=O)N=C=O",
   "reaction_energy": -22,
   "barrier": 18,
   "error": 2,
   "type": "[1,3] shift of a group"
  },
  {
   "product": "CC=O.[C-]#[N+]C(=O)N=O",
   "reaction_energy": 14,
   "barrier": 36,
   "error": 2,
   "type": "retro-[2+1] cycloaddition"
  },
  {
   "product": "C=CC(=O)NC(=O)N=O",
   "reaction_energy": -36,
   "barrier": 40,
   "error": 2
  }
 ]
}

{
 "reactant": "COC1=COO1",
 "reactions_kcal_mol": [
  {
   "product": "COC(=O)C=O",
   "reaction_energy": -104,
   "barrier": 10,
   "error": 2,
   "type": "ring opening"
  }
 ]
}

{
 "reactant": "CSSCS(C)(=O)=O",
 "reactions_kcal_mol": [
  {
   "product": "CSSC=S(C)(=O)O",
   "reaction_energy": 40,
   "barrier": 58,
   "error": 1,
   "type": "[1,3] hydrogen shift"
  },
  {
   "product": "CS.CS(=O)(=O)C=S",
   "reaction_energy": 33,
   "barrier": 61,
   "error": 1,
   "type": "loss of methanethiol"
  },
  {
   "product": "C=S(=O)(O)CSSC",
   "reaction_energy": 46,
   "barrier": 63,
   "error": 1,
   "type": "[1,3] hydrogen shift"
  },
  {
   "product": "C=S.CS(=O)(=O)CS",
   "reaction_energy": 31,
   "barrier": 75,
   "error": 1
  },
  {
   "product": "C=S(C)(=O)OSSC",
   "reaction_energy": 56,
   "barrier": 77,
   "error": 2,
   "type": "[1,3] shift of a group"
  },
  {
   "product": "C.CSSC=S(=O)=O",
   "reaction_energy": 37,
   "barrier": 92,
   "error": 2,
   "type": "loss of methane"
  },
  {
   "product": "CCS(=O)(=O)SSC",
   "reaction_energy": -7,
   "barrier": 94,
   "error": 1
  }
 ]
}

{
 "reactant": "CS(=O)(=O)CSSCCO",
 "reactions_kcal_mol": [
  {
   "product": "CS(=O)(O)=CSSCCO",
   "reaction_energy": 38,
   "barrier": 57,
   "error": 1,
   "type": "[1,3] hydrogen shift"
  },
  {
   "product": "CS(=O)(=O)C=S.OCCS",
   "reaction_energy": 32,
   "barrier": 61,
   "error": 1
  },
  {
   "product": "C=S(=O)(O)CSSCCO",
   "reaction_energy": 46,
   "barrier": 64,
   "error": 1,
   "type": "[1,3] hydrogen shift"
  },
  {
   "product": "C=O.[CH2-][SH+]SCS(C)(=O)=O",
   "reaction_energy": 70,
   "barrier": 85,
   "error": 1,
   "type": "loss of formaldehyde"
  }
 ]
}

{
 "reactant": "OB(O)CSSCC(F)F",
 "reactions_kcal_mol": [
  {
   "product": "C=S.OB(O)SCC(F)F",
   "reaction_energy": 21,
   "barrier": 54,
   "error": 1
  },
  {
   "product": "FC(F)CS.OB(O)C=S",
   "reaction_energy": 31,
   "barrier": 69,
   "error": 1
  },
  {
   "product": "F.OB(O)CSS/C=C/F",
   "reaction_energy": 25,
   "barrier": 72,
   "error": 1,
   "type": "loss of hydrogen fluoride"
  },
  {
   "product": "F.OB(O)CSS/C=C\\F",
   "reaction_energy": 25,
   "barrier": 73,
   "error": 1,
   "type": "loss of hydrogen fluoride"
  },
  {
   "product": "CSSCC(F)F.O=BO",
   "reaction_energy": 28,
   "barrier": 75,
   "error": 1
  },
  {
   "product": "OB(O)CSSC(F)CF",
   "reaction_energy": 10,
   "barrier": 79,
   "error": 1
  }
 ]
}

{
 "reactant": "CC1=C=C(Br)SCC1",
 "reactions_kcal_mol": [
  {
   "product": "C=C.CC#CC(=S)Br",
   "reaction_energy": 22,
   "barrier": 41,
   "error": 1,
   "type": "retro-[4+2] cycloaddition"
  },
  {
   "product": "C=C(C)C#CBr.C=S",
   "reaction_energy": 34,
   "barrier": 46,
   "error": 1,
   "type": "retro-[4+2] cycloaddition"
  },
  {
   "product": "CC1=C(Br)[C]SCC1",
   "reaction_energy": 4,
   "barrier": 51,
   "error": 2,
   "type": "[1,2] shift of a group"
  },
  {
   "product": "C=C(C#CBr)CCS",
   "reaction_energy": 8,
   "barrier": 51,
   "error": 1
  }
 ]
}

{
 "reactant": "NCC(O)NC[SiH3]",
 "reactions_kcal_mol": [
  {
   "product": "NCC=O.NC[SiH3]",
   "reaction_energy": 16,
   "barrier": 37,
   "error": 1
  },
  {
   "product": "O[SiH3].[CH2-]/[NH+]=C/CN",
   "reaction_energy": 22,
   "barrier": 40,
   "error": 1
  },
  {
   "product": "NCC1NC[SiH2]O1.[H][H]",
   "reaction_energy": -11,
   "barrier": 46,
   "error": 1,
   "type": "loss of hydrogen"
  },
  {
   "product": "NC/C=N/C[SiH3].O",
   "reaction_energy": 11,
   "barrier": 53,
   "error": 1,
   "type": "loss of water"
  },
  {
   "product": "N/C=C\\O.NC[SiH3]",
   "reaction_energy": 20,
   "barrier": 67,
   "error": 1
  },
  {
   "product": "C[SiH2]NC(O)CN",
   "reaction_energy": -33,
   "barrier": 75,
   "error": 1
  },
  {
   "product": "[NH3+]C[C-](O)NC[SiH3]",
   "reaction_energy": 74,
   "barrier": 75,
   "error": 1,
   "type": "[1,3] hydrogen shift"
  }
 ]
}

{
 "reactant": "CB(N)NS.CNCCCN",
 "reactions_kcal_mol": [
  {
   "product": "C.CNCCC(N)B(N)NS",
   "reaction_energy": 2,
   "barrier": 77,
   "error": 1
  }
 ]
}